Calculated barriers (electronic energies, gas phase; relative to separate molecules; closed-shell steps only)

Start: COC1=CCNC(=O)O1
- C=CC(=O)OC.N=C=O: Ea = 174 ± 3 kJ/mol  (retro-[4+2] cycloaddition)
- COC1=CCN=C(O)O1: Ea = 201 ± 3 kJ/mol  ([1,3] hydrogen shift)
- COC(=O)CCN=C=O: Ea = 256 ± 3 kJ/mol

Start: N[C@H]1C(=O)N2C[C@@H]12
- N/C=C\CN=C=O: Ea = 107 ± 2 kJ/mol
- NC1CC=NC1=O: Ea = 238 ± 9 kJ/mol
- C1=NC1.NC=C=O: Ea = 249 ± 3 kJ/mol  (retro-[2+2] cycloaddition)
- N[C@@H]1[C@@H]2CN21.[C-]#[O+]: Ea = 257 ± 3 kJ/mol  (loss of carbon monoxide)
- N[C@@H](C=O)[C@@H]1C=N1: Ea = 271 ± 2 kJ/mol

Start: OCSCN(C=S)[SiH2]S
- CO.S=CN(C=S)[SiH2]S: Ea = 275 ± 3 kJ/mol  (loss of methanol)
- O[C@H]1SCN([SiH2]S)[C@@H]1S: Ea = 279 ± 3 kJ/mol
- OCSCN1CSS[SiH2]1: Ea = 301 ± 9 kJ/mol

Start: N#CC#CCC(O)=S
- N#CC#CCC(=O)S: Ea = 127 ± 2 kJ/mol  ([1,3] hydrogen shift)
- C=C=CC#N.O=C=S: Ea = 181 ± 3 kJ/mol
- N#CC1=C=CC(O)S1: Ea = 271 ± 2 kJ/mol
- N#CC#CC=C=S.O: Ea = 316 ± 2 kJ/mol  (loss of water)
- CC#CC#N.O=C=S: Ea = 319 ± 2 kJ/mol

Start: C/C(CO)=N/P.N=CO/N=C/F
- C=C(CO)N(P)C(N)O/N=C/F: Ea = 141 ± 4 kJ/mol  (addition)
- CC(CO)(N=P)NCO/N=C/F: Ea = 158 ± 4 kJ/mol  (addition)

Start: C=C1CC[C@H](O)[C@@H]1ON
- NOCC1=CC(O)CC1: Ea = 199 ± 9 kJ/mol  ([1,3] shift of a group)